Isomers, calculated energies in kJ/mol (gas phase, electronic energies; best shapes found; from a machine-learned potential, ±3 kJ/mol)

isomer,energy
CCC[C@@]12COPC[C@@H]1C2,0
CCC[C@]12C[C@H]1CP[C@H]2O,33
CCC[C@]1(C=O)C[C@H]1CP,62
CCCC(/C=C\CP)=C/O,67
CCC/C(=C/O)C/C=C/P,81